Computed reactions, easiest found (gas phase, electronic energies; reactants and products apart; ±0.5 kcal/mol)

**COP(=O)(O)O.F**
→ COP(O)(O)(O)F: activation energy 0.8 kcal/mol; reaction energy -6.5 kcal/mol  (addition)
→ COP(=O)(O)F.O: activation energy 49.4 kcal/mol; reaction energy -4.0 kcal/mol
→ CF.O=P(O)(O)O: activation energy 59.0 kcal/mol; reaction energy +2.2 kcal/mol

**FCCC#CS.OC1COCO1**
→ FCC/C(=C\S)OC1COCO1: activation energy 47.9 kcal/mol; reaction energy -28.3 kcal/mol  (addition)
→ FCC/C=C(\S)OC1COCO1: activation energy 55.1 kcal/mol; reaction energy -29.4 kcal/mol  (addition)